Lowest calculated barriers found (gas phase, electronic energies; products apart; from a machine-learned potential, ±0.02 eV)

reaction, barrier, reaction energy (eV)
CC1(C(N)=O)CCO1 -> CC1(C(=N)O)CCO1 | 2.08 | 0.55
CC1(C(N)=O)CCO1 -> C=C(C)C(N)=O.C=O | 2.60 | 0.66
CC1(C(N)=O)CCO1 -> C=C(CCO)C(N)=O | 2.73 | -0.22
CC1(C(N)=O)CCO1 -> C=C.CC(=O)C(N)=O | 2.78 | 0.30
CC1(C(N)=O)CCO1 -> C[C@]1(CC=O)O[C@@H]1N | 3.83 | 0.95
CC1(C(N)=O)CCO1 -> CC1CCO1.N=C=O | 4.06 | 0.93
CC1(C(N)=O)CCO1 -> C=CC(C)(O)C(N)=O | 4.23 | -0.29